Computed activation energies (gas phase, no zero-point energy)

CN(C(N)=S)C1CS1

| product | barrier (kcal/mol) |
|---|---|
| C[NH+](C(=N)[S-])C1CS1 | 44.9 ± 0.6 |
| CN(/C=C\S)C(N)=S | 47.3 ± 0.6 |
| C=C(S)N(C)C(N)=S | 60.7 ± 2.1 |
| C/N=C(\N)S.C1=CS1 | 77.9 ± 0.6 |